Calculated barriers (gas phase, no zero-point energy; relative to separate molecules; ±1.9 kJ/mol)

CP(C)C[C:1](=O)[Cl:2].[SiH4:3]>>CP(C)C[CH:1]=O.[Cl:2][SiH3:3]
broken C1–Cl2, Si3–H4; formed C1–H4, Cl2–Si3
Ea = 150 kJ/mol

CP(C)C[C:1](Cl)=[O:2].[SiH4:3]>>CP(C)C[CH:1](Cl)[O:2][SiH3:3]
broken Si3–H4; formed C1–H4, O2–Si3
Ea = 172 kJ/mol

CP(C)C[C:1](=O)[Cl:2].[SiH4:3]>>CP(C)C[C:1](=O)[SiH3:3].[ClH:2]
broken C1–Cl2, Si3–H4; formed C1–Si3, Cl2–H4
Ea = 200 kJ/mol


O=C1C[S:1][CH:2]1[OH:3]>>O=C(C[SH:1])[CH:2]=[O:3]
broken S1–C2, O3–H4; formed S1–H4
Ea = 154 kJ/mol

O=[C:1]1[CH2:2][S:3][CH:4]1O>>O=[C:1]=[CH2:2].O[CH:4]=[S:3]
broken C1–C4, C2–S3
Ea = 208 kJ/mol

O=C1[CH2:1][S:2][CH:3]1O>>O=C([CH:1]=[S:2])[CH2:3]O
broken C1–H4, S2–C3; formed C3–H4
Ea = 270 kJ/mol

OC1[C:2](=[O:1])[CH2:3][S:4]1>>OC1[C:2]2([OH:1])[CH-:3][S+:4]12
broken C3–H5; formed O1–H5, C2–S4
Ea = 328 kJ/mol

O[CH:4]1[C:2](=[O:1])C[S:3]1>>O[C:4][C:2]1([OH:1])C[S:3]1
broken S3–C4, C4–H5; formed O1–H5, C2–S3
Ea = 335 kJ/mol